Calculated reaction path (gas phase, electronic energies; ±0.2 kcal/mol)

N#CS → N=C=S

4
reactant, positions in Å
C 0.214 -0.483 0.400
N 0.134 -1.193 1.316
S 0.432 0.536 -0.934
H -0.865 0.848 -1.035

4
transition state, 54.4 kcal/mol above the reactant
C 0.223 -0.237 0.089
N -0.240 -0.880 1.005
S 0.777 0.666 -1.178
H -0.845 0.159 -0.171

4
product, -8.4 kcal/mol relative to the reactant
C 0.319 0.022 -0.260
N -0.397 -0.497 0.556
S 1.380 0.614 -1.249
H -1.387 -0.431 0.700

Bond lengths, start to saddle to product (Å; atoms in order): S3-H4 1.34, 1.98, 3.54; N2-H4 3.27, 1.68, 1.00